Calculated relative energies of isomers, kcal/mol (gas phase, no zero-point energy; best shapes found; ±0.7 kcal/mol)

CC1=NC2(C=C1)CCCO2  0.0
C#CC(C)/N=C1/CCCO1  30.2
C#CC(C)/N=C(\O)CC=C  40.1
C#CC(C)/N=C/CCC=O  42.0
CC1=CC1/N=C1/CCCO1  43.0
C=C1C(C)N1C1=CCCO1  46.2

---

F[C@@H]1CC=C(P)[C@H](Cl)N1  0.0
F[C@@H]1CCC(=P)[C@H](Cl)N1  4.7
C=C[C@@H](P)[C@H](Cl)/N=C/F  21.7